Isomers, calculated energies in kJ/mol (electronic energies, gas phase; best shapes found; machine-learned potential)

isomer,energy
CCCC(C)/C(C)=P\F,0
CCC[C@H](C)[C@H]1CP1F,8 ± 3
CCC/C(C)=C/CPF,22 ± 3
C=C(PF)C(C)CCC,35 ± 3
CCC[C@H]1C[C@]1(C)PF,49 ± 3

isomer,energy
CC1CC(=N)P1C=O,0
C=CP(C=O)C(=C)N,25 ± 2
C=CP1C(=C)NC1O,53 ± 2

isomer,energy
C#C[C@@H]1[C@H]2COC(=C)[C@@H]12,0
C#C[C@H]1C[C@@]12C=CCO2,27 ± 8
C#C[C@H]1CC2=[O+][CH-][C@H]1C2,244 ± 8
C#C[C@H]1CC2=C[C@@H]1CO2,257 ± 8

isomer,energy
COC1BOCNC1,0
B1COCCNCO1,12 ± 2
C=NCC(BO)OC,19 ± 2
C=NCOBCOC,79 ± 2
BOCN/C=C\OC,83 ± 2
BOCN/C=C/OC,99 ± 2

isomer,energy
O[C@]1(F)CCCC[C@@H]1Br,0
O=C(F)CCCCCBr,28 ± 3
CCCCC(Br)C(=O)F,43 ± 3

isomer,energy
CCCC(C#N)C(N)N,0
CCCC(=C=N)C(N)N,116 ± 3
C[C@H]1C[C@@H](C(N)N)[C]N1,147 ± 3

isomer,energy
CC(=O)CC=C=O,0
C=C(C)OC=C=O,129 ± 1
C#COOC(=C)C,469 ± 1

isomer,energy
CC(F)C1=CCCO1,0
C/C=C1\CC(F)CO1,0
C/C=C1/OCCC1F,3 ± 2
CC#CC(F)CCO,107 ± 2

isomer,energy
O=C(OCNO)C(F)Cl,0
O=C(ONCO)C(F)Cl,2 ± 3
O[C@]1([C@@H](F)Cl)OCNO1,7 ± 3
O[C@]1([C@H](F)Cl)OCNO1,8 ± 3
OCNO/C(O)=C(\F)Cl,112 ± 3

isomer,energy
C/C=C(\F)CC(C)=O,0
C=C(F)/C(C)=C(\C)O,41 ± 2
CC1=C(F)CC1(C)O,69 ± 2
C[C@]12C[C@H](F)[C@@]1(C)O2,111 ± 2